Retro-[2+2] cycloaddition: 6 computed examples (electronic energies, gas phase; products apart; closed-shell steps only)

(reaction energy, barrier; kcal/mol)
CC(CN)C1(O)CSC1>>C=C(O)C(C)CN.C=S  26.8 ± 0.6  63.2 ± 2.1
C1=NP2OCC2C1>>C1=NP=CC1.C=O  32.2 ± 0.5  67.3 ± 0.5
NC1OCC1=C=C=O>>C=C=C=C=O.NC=O  -4.9 ± 0.6  50.0 ± 0.6
C[C@@H]1CO[C@@]1(C)/C=C\N>>C=CC.CC(=O)/C=C\N  -6.4 ± 0.7  58.8 ± 0.7
COC1(OC)COC1>>C=C(OC)OC.C=O  8.9 ± 0.3  69.0 ± 2.0
CCC1(C)CNC1=N>>C=C(C)CC.N=C=N  14.5 ± 0.6  60.0 ± 0.6